Loss of methane, calculated barrier and reaction energy (gas phase, no zero-point energy; products apart; closed-shell steps only; from a machine-learned potential)

barrier, reaction energy in kcal/mol
C[BH2-]/[O+]=C(\C)CC → BOC(=C)CC.C: 41 ± 1, -6 ± 1
CCP(N)/C(O)=C/SC → C.CCP(=[NH2+])=C([O-])C=S: 63 ± 1, +15 ± 1
C[O+](COCN)[BH-]1SC2OC12F → C.NCOCOB1S[C@@H]2O[C@]12F: 64 ± 1, -35 ± 1
C=CC(C)(O)/C(=C/O)CC → C.C=CC(=O)/C(=C/O)CC: 81 ± 1, 0 ± 1
C=C(C)[C@@H]1C=NN[C@]1(C)CO → C.C=C(C)c1cn[nH]c1CO: 85 ± 2, -9 ± 1
CC1CNC(N=O)=N1 → C.O=NC1=NCC=N1: 85 ± 2, +20 ± 2
CC1CNN=C1C(=O)C(N)=S → C.NC(=S)C(=O)C1=CCN=N1: 86 ± 1, +22 ± 1
CO[C@@H](C)O[C@@H](C)O → C.COC(C)OC=O: 87 ± 1, 0 ± 1
C/C(O)=C(\C)C(F)C(C)C → C.CC(=C=O)C(F)C(C)C: 91 ± 1, +14 ± 1
CCCC[Si](C)(C)CC → C.CCC/C=[Si](/C)CC: 95 ± 1, +51 ± 1
COC1(C)CCC(S)=C(C)N1 → C.COC1=CCC(S)=C(C)N1: 98 ± 1, +17 ± 1
CC(O)OCN(C)O → C.CC(O)OCN=O: 110 ± 1, +19 ± 1